Loss of dimethylamine, calculated barrier and reaction energy (gas phase, electronic energies; products apart; closed-shell steps only; machine-learned potential, ±0.7 kcal/mol)

barrier, reaction energy in kcal/mol
- CC#CC(NN(C)C)C(=O)O → CC#CC(=N)C(=O)O.CNC: 44.0, -7.5
- CN(C)NC(CF)C(=O)O → CNC.N=C(CF)C(=O)O: 44.6, 1.0
- CSC(NN(C)C)C(=O)O → CNC.CSC(=N)C(=O)O: 45.7, -7.4
- CN(C)C(N)C(=O)O → CNC.N=CC(=O)O: 54.2, 19.9
- C=C=C(C)C(C)([SiH3])N(C)C → C=C=C(C)C(=C)[SiH3].CNC: 68.3, 12.6
- CCCCNCNC → CCCC=N.CNC: 76.6, 14.2